[1,3] hydrogen shift, calculated barrier and reaction energy (electronic energies, gas phase; closed-shell steps only; from a machine-learned potential, ±0.6 kcal/mol)

(barrier, reaction energy; kcal/mol)
CC(C)/C(CS)=C(/N)O>>CC(C)/C(CS)=C(/[NH3+])[O-]  39.4  20.9
N=C(O)C(=N)F>>N=C(F)C(N)=O  39.6  -12.5
C=C/C(C)=C(\C)NS>>C=C[C-](C)C(=C)[NH2+]S  76.0  63.3
CCC(=O)C1CNOC1>>CC/C(O)=C1/CNOC1  72.1  12.3
O=C1CCC(=C=S)S1>>OC1=CCC(=C=S)S1  77.0  20.5